Calculated reactions and barriers (gas phase, no zero-point energy; products apart; closed-shell steps only; machine-learned potential)

reactant: CC(=[CH2:1])[O:2][CH:3](Br)[CH2:4]ON
product: CC([CH3:1])=[O:2].NO/[CH:4]=[CH:3]\Br
bonds: broken O2–C3, C4–H5; formed C1–H5
reaction energy: 22 ± 3 kJ/mol
barrier: 233 ± 3 kJ/mol

reactant: C=C(C)OC(Br)[CH2:1][O:2][NH2:3]
product: C=C(C)OC(Br)[CH:1]=[O:2].[NH3:3]
bonds: broken C1–H4, O2–N3; formed N3–H4
reaction energy: -104 ± 3 kJ/mol
barrier: 310 ± 3 kJ/mol

reactant: C=C(C)[O:1][CH:2](Br)[CH2:3]ON
product: C=C(C)[OH:1].NO/[CH:3]=[CH:2]/Br
bonds: broken O1–C2, C3–H4; formed O1–H4
reaction energy: 71 ± 3 kJ/mol
barrier: 318 ± 3 kJ/mol

reactant: C=[C:1]([CH3:2])[O:3]C(Br)CON
product: C=[C:1]=[CH2:2].NOCC(Br)[OH:3]
bonds: broken C1–O3, C2–H4; formed O3–H4
reaction energy: 136 ± 3 kJ/mol
barrier: 353 ± 3 kJ/mol

* * *

reactant: CC1(C)CC[CH2:1][S:2][CH2:3]1
product: CC(C)(CC[CH3:1])[CH:3]=[S:2]
bonds: broken C1–S2, C3–H4; formed C1–H4
reaction energy: 78 ± 2 kJ/mol
barrier: 322 ± 9 kJ/mol

reactant: CC1(C)C[CH2:1][CH2:2][S:3]C1
product: CC(C)(C[CH:1]=[CH2:2])C[SH:3]
bonds: broken C1–H4, C2–S3; formed S3–H4
reaction energy: 87 ± 2 kJ/mol
barrier: 337 ± 9 kJ/mol

reactant: C[C:1]1(C)[CH2:2]CCS[CH2:3]1
product: C[C:1](C)=[CH:2]CCS[CH3:3]
bonds: broken C1–C3, C2–H4; formed C3–H4
reaction energy: 88 ± 2 kJ/mol
barrier: 477 ± 2 kJ/mol